Easiest reactions found, calculated (gas phase, no zero-point energy; closed-shell steps only; ±0.6 kcal/mol)

{
  "reactant": "CC1CC(=O)C(=S)O1",
  "reactions_kcal_mol": [
    {
      "product": "C=CCC(=O)C(=O)S",
      "barrier": 52,
      "reaction_energy": 7
    },
    {
      "product": "CC1C=C(O)C(=S)O1",
      "barrier": 75,
      "reaction_energy": -4,
      "type": "[1,3] hydrogen shift"
    },
    {
      "product": "CC(=O)CC(=O)C=S",
      "barrier": 77,
      "reaction_energy": 8
    },
    {
      "product": "C=C(C)OC(=S)C=O",
      "barrier": 81,
      "reaction_energy": 22
    }
  ]
}


{
  "reactant": "C=C1C(=O)C[C@H](C)[C@@]1(C)N",
  "reactions_kcal_mol": [
    {
      "product": "C=C(C(C)=N)C(=O)CCC",
      "barrier": 97,
      "reaction_energy": 13
    }
  ]
}